Calculated relative energies of isomers, kcal/mol (gas phase, electronic energies; best shapes found; machine-learned potential, ±0.6 kcal/mol)

| isomer | energy |
|---|---|
| CC1=C(CO)CCC1 | 0 |
| C=C1CCCC1CO | 3 |
| C=CCCCC(C)=O | 3 |
| C[C@]12CCC[C@H]1CO2 | 5 |
| C=C1OCC1CCC | 24 |

| isomer | energy |
|---|---|
| CC#C/C(Br)=C/C(C)SC | 0 |
| CC=C=C(Br)[C@H]1C[C@@H]1SC | 10 |
| CSC(C)/C=C(\Br)C1=CC1 | 22 |
| CSC(C)/C=C1C(C)=C/1Br | 23 |

| isomer | energy |
|---|---|
| C=C1CN(C(C)=O)N1 | 0 |
| C#CCN(N)C(C)=O | 6 |
| C=C=CO/C(C)=N\N | 24 |
| C=C=CO/C(C)=N/N | 24 |
| C/C(=N\N)OC1=CC1 | 45 |

| isomer | energy |
|---|---|
| CB(N)C(C)SC(C)C | 0 |
| CB(N)CCSC(C)C | 0 |
| CCSC(C)CB(C)N | 1 |

| isomer | energy |
|---|---|
| C=C(COC)[SiH2]OC | 0 |
| COCC(=O)C[SiH2]C | 0 |
| COCC1(OC)C[SiH2]1 | 49 |
| [CH2-]/[O+]=C(/COC)[SiH2]C | 71 |
| COCC1([OH+]C)C[SiH-]1 | 97 |

| isomer | energy |
|---|---|
| C/C([SiH3])=C(O)/C=N/CN | 0 |
| C/C([SiH3])=C(O)\C=N\CN | 2 |
| C/C([SiH3])=C(O)/C=N\CN | 4 |
| CC1([SiH3])C(O)=CN1CN | 28 |
| C[C@]1([SiH3])[C@@H]2O[C@@H]2N1CN | 38 |
| CC1([SiH2-])C(O)=C[NH+]1CN | 65 |